Lowest calculated barriers found (gas phase, electronic energies; reactants and products apart; closed-shell steps only)

Reactant: CCC(Cl)CC.CNSSC
Product: CCC(CC)N(C)SSC.Cl
Barrier: 199 ± 3 kJ/mol
Reaction energy: 5 ± 3 kJ/mol


Reactant: COOC#C[C@@]12CC[C@@H]1C2
Product: C=O.O=C=C[C@@]12CC[C@@H]1C2
Barrier: 7 ± 2 kJ/mol
Reaction energy: -319 ± 2 kJ/mol


Reactant: C=C(NC=N)C1=C(C)OC1
Product: C=C(NC=N)C(=C)C(C)=O
Barrier: 115 ± 3 kJ/mol
Reaction energy: -102 ± 3 kJ/mol

Reactant: C=C(NC=N)C1=C(C)OC1
Product: C=C(/N=C/N)C1=C(C)OC1
Barrier: 190 ± 3 kJ/mol
Reaction energy: -15 ± 3 kJ/mol

Reactant: C=C(NC=N)C1=C(C)OC1
Product: CC1=C(C2=[NH+][CH-]NC2)CO1
Barrier: 203 ± 3 kJ/mol
Reaction energy: 142 ± 3 kJ/mol

Reactant: C=C(NC=N)C1=C(C)OC1
Product: C=C(/N=C\N)C1COC1=C
Barrier: 299 ± 3 kJ/mol
Reaction energy: -6 ± 3 kJ/mol


Reactant: CC(=S)C1=CCC=N1
Product: CC(=S)C1=NCC=C1
Barrier: 109 ± 2 kJ/mol
Reaction energy: -10 ± 2 kJ/mol

Reactant: CC(=S)C1=CCC=N1
Product: CC(=S)C1=NC=CC1
Barrier: 110 ± 2 kJ/mol
Reaction energy: -9 ± 2 kJ/mol

Reactant: CC(=S)C1=CCC=N1
Product: C=C(S)C1=CCC=N1
Barrier: 252 ± 2 kJ/mol
Reaction energy: 16 ± 2 kJ/mol


Reactant: FC1(F)COC1.NN1C/C1=C\P
Product: NN1C[C@@]12OCC(F)(F)C[C@@H]2P
Barrier: 252 ± 9 kJ/mol
Reaction energy: -262 ± 4 kJ/mol


Reactant: CSC1(C)CC=C(C)C1
Product: CC1=CCC(C)=C1.CS
Barrier: 265 ± 3 kJ/mol
Reaction energy: 75 ± 3 kJ/mol

Reactant: CSC1(C)CC=C(C)C1
Product: CC1=CC=C(C)C1.CS
Barrier: 282 ± 3 kJ/mol
Reaction energy: 77 ± 3 kJ/mol

Reactant: CSC1(C)CC=C(C)C1
Product: C=C1CC=C(C)C1.CS
Barrier: 287 ± 9 kJ/mol
Reaction energy: 101 ± 3 kJ/mol

Reactant: CSC1(C)CC=C(C)C1
Product: CS[C@]12C[C@@H](C)[C@H](C1)C2
Barrier: 330 ± 9 kJ/mol
Reaction energy: 51 ± 3 kJ/mol

Reactant: CSC1(C)CC=C(C)C1
Product: C[C@@]12CC[C@@](C)(C1)SC2
Barrier: 380 ± 3 kJ/mol
Reaction energy: -68 ± 3 kJ/mol


Reactant: NCC/C(=N\S)C(=O)S
Product: NCC/C(=N\S)C(O)=S
Barrier: 143 ± 3 kJ/mol
Reaction energy: 12 ± 3 kJ/mol

Reactant: NCC/C(=N\S)C(=O)S
Product: OC1(S)NCC/C1=N\S
Barrier: 176 ± 3 kJ/mol
Reaction energy: 16 ± 3 kJ/mol


Reactant: CC[C@@H]1[SiH2]CC[C@]1(C)S
Product: CCC1[SiH2]CC=C1C.S
Barrier: 279 ± 3 kJ/mol
Reaction energy: 75 ± 3 kJ/mol

Reactant: CC[C@@H]1[SiH2]CC[C@]1(C)S
Product: CCC[SiH2]CCC(C)=S
Barrier: 301 ± 3 kJ/mol
Reaction energy: 51 ± 3 kJ/mol

Reactant: CC[C@@H]1[SiH2]CC[C@]1(C)S
Product: C.CCC1[SiH2]CCC1=S
Barrier: 366 ± 9 kJ/mol
Reaction energy: 66 ± 3 kJ/mol

Reactant: CC[C@@H]1[SiH2]CC[C@]1(C)S
Product: C=C(S)CC[SiH2]CCC
Barrier: 445 ± 3 kJ/mol
Reaction energy: 69 ± 3 kJ/mol